Computed reactions and their energies (gas phase, no zero-point energy; reactants and products apart; ±0.8 kcal/mol)

Reactions of C[C@@H](Cl)[C@@]1(Br)CN1
→ Br.CC(Cl)C1=NC1: reaction energy +25.4 kcal/mol  (loss of hydrogen bromide)
→ [CH2-]/[NH+]=C(/Br)C(C)Cl: reaction energy +20.1 kcal/mol  (ring opening)
→ CC(Cl)C(=N)CBr: reaction energy -17.8 kcal/mol
→ C=CC1(Br)CN1.Cl: reaction energy +21.1 kcal/mol  (loss of hydrogen chloride)
→ C[C@@H](Cl)[C@H](Br)C=N: reaction energy -14.3 kcal/mol

* * *

Reactions of CCN(CC=N)OC
→ CC/N=C/C=N.CO: reaction energy -18.1 kcal/mol  (loss of methanol)
→ C/C=N/CC=N.CO: reaction energy -20.0 kcal/mol  (loss of methanol)
→ C=O.CCNCC=N: reaction energy -16.9 kcal/mol  (loss of formaldehyde)
→ COCN(C)CC=N: reaction energy -25.1 kcal/mol

* * *

Reactions of C1=CCC=C1.CC(C)Br
→ CC(C)(Br)C1C=CCC1: reaction energy -20.8 kcal/mol  (addition)
→ CC(C)[C@@H]1CC=C[C@H]1Br: reaction energy -19.1 kcal/mol
→ C[C@@H](Br)C[C@@H]1C=CCC1: reaction energy -18.6 kcal/mol  (addition)
→ C[C@@H](Br)C[C@H]1C=CCC1: reaction energy -18.9 kcal/mol  (addition)
→ CC(C)[C@@H]1C=C[C@H](Br)C1: reaction energy -19.4 kcal/mol
→ CC(C)(Br)C1CC=CC1: reaction energy -21.3 kcal/mol  (addition)

* * *

Reactions of N/C(O)=C(\N)S.OCC1=CC1
→ NC(=O)[C@@](N)(S)[C@H]1C[C@@H]1CO: reaction energy -70.2 kcal/mol
→ NC(=S)C(N)(O)C1(CO)CC1: reaction energy -65.9 kcal/mol  (addition)
→ NC(=O)C(N)(S)C1(CO)CC1: reaction energy -69.7 kcal/mol  (addition)
→ N=C(O)[C@@](N)(S)[C@@H]1C[C@H]1CO: reaction energy -53.2 kcal/mol  (addition)
→ N=C(O)[C@@](N)(S)[C@H]1C[C@@H]1CO: reaction energy -55.1 kcal/mol  (addition)
→ N=C(S)[C@@](N)(O)[C@@H]1C[C@H]1CO: reaction energy -50.1 kcal/mol  (addition)

* * *

Reactions of C#CCCCBr.C1=CCC=C1
→ BrCCCC1=C[C@@H]2C=C[C@H]1C2: reaction energy -31.6 kcal/mol  ([4+2] cycloaddition)
→ BrCCC=C=CC1C=CCC1: reaction energy -20.0 kcal/mol  (addition)
→ BrCCC/C=C/C1C=CC=C1: reaction energy -35.0 kcal/mol  (addition)
→ C#C[C@@H](CCBr)[C@H]1C=CCC1: reaction energy -18.8 kcal/mol  (addition)
→ C#CC[C@@H](CBr)[C@H]1C=CCC1: reaction energy -18.9 kcal/mol  (addition)

* * *

Reactions of C=C/C=C/OC.FCCCBr
→ C/C=C\[C@@H](OC)[C@@H](Br)CCF: reaction energy -17.4 kcal/mol  (addition)
→ C/C=C\[C@@H](OC)[C@H](CF)CBr: reaction energy -18.7 kcal/mol  (addition)
→ C/C=C\[C@@H](OC)[C@H](Br)CCF: reaction energy -18.3 kcal/mol  (addition)
→ COC(/C=C/CBr)CCCF: reaction energy -18.6 kcal/mol
→ COC/C=C\CC(CF)CBr: reaction energy -16.2 kcal/mol  (addition)
→ COC/C=C\CC(F)CCBr: reaction energy -17.2 kcal/mol  (addition)
→ CO/C=C/CCC(Br)CCF: reaction energy -20.4 kcal/mol  (addition)